Computed reactions and their energies (gas phase, no zero-point energy; products apart; ±0.6 kcal/mol)

Reactant: COCC(O)S
Product: COCC=S.O
Reaction energy: 15.4 kcal/mol

Reactant: COCC(O)S
Product: COCC=O.S
Reaction energy: 14.4 kcal/mol

Reactant: COCC(O)S
Product: CO.O=CCS
Reaction energy: 8.3 kcal/mol

Reactant: COCC(O)S
Product: CO/C=C\O.S
Reaction energy: 18.6 kcal/mol

Reactant: COCC(O)S
Product: COC(O)CS
Reaction energy: -7.4 kcal/mol

Reactant: COCC(O)S
Product: CO/C=C\S.O
Reaction energy: 11.1 kcal/mol

Reactant: COCC(O)S
Product: C=C(O)S.CO
Reaction energy: 14.4 kcal/mol

Reactant: COCC(O)S
Product: CO/C=C/S.O
Reaction energy: 12.9 kcal/mol

Reactant: COCC(O)S
Product: COCC(O)=S.[H][H]
Reaction energy: 21.2 kcal/mol

Reactant: COCC(O)S
Product: COC.OC=S
Reaction energy: 12.9 kcal/mol

Reactant: COCC(O)S
Product: COC(S)CO
Reaction energy: 0.3 kcal/mol

Reactant: COCC(O)S
Product: COCC(=O)S.[H][H]
Reaction energy: 17.8 kcal/mol


Reactant: C=CCC(=N)OCNC(C)=O
Product: C=CCC(N)=O.C=NC(C)=O
Reaction energy: 13.8 kcal/mol

Reactant: C=CCC(=N)OCNC(C)=O
Product: C=CCC#N.CC(=O)NCO
Reaction energy: 8.6 kcal/mol

Reactant: C=CCC(=N)OCNC(C)=O
Product: C=CC=C=N.CC(=O)NCO
Reaction energy: 31.2 kcal/mol

Reactant: C=CCC(=N)OCNC(C)=O
Product: C.C=CCC(=N)OCN=C=O
Reaction energy: 16.9 kcal/mol


Reactant: N=C(CC(N)=O)OCC1CCC1
Product: N=C(O)CC(=N)OCC1CCC1
Reaction energy: 13.0 kcal/mol

Reactant: N=C(CC(N)=O)OCC1CCC1
Product: NC(=O)/C=C(/N)OCC1CCC1
Reaction energy: 10.1 kcal/mol

Reactant: N=C(CC(N)=O)OCC1CCC1
Product: N.O=C1CC(OCC2CCC2)=N1
Reaction energy: 35.9 kcal/mol

Reactant: N=C(CC(N)=O)OCC1CCC1
Product: N=C(/C=C(\[NH3+])[O-])OCC1CCC1
Reaction energy: 28.7 kcal/mol

Reactant: N=C(CC(N)=O)OCC1CCC1
Product: N=C=CC(N)=O.OCC1CCC1
Reaction energy: 37.2 kcal/mol

Reactant: N=C(CC(N)=O)OCC1CCC1
Product: CC(=N)OCC1CCC1.N=C=O
Reaction energy: 15.7 kcal/mol


Reactant: CCCC(=N)OC[SiH3]
Product: CCCC(=O)NC[SiH3]
Reaction energy: -18.9 kcal/mol

Reactant: CCCC(=N)OC[SiH3]
Product: CCCC#N.OC[SiH3]
Reaction energy: 12.2 kcal/mol

Reactant: CCCC(=N)OC[SiH3]
Product: C=C.C=C(N)OC[SiH3]
Reaction energy: 37.4 kcal/mol

Reactant: CCCC(=N)OC[SiH3]
Product: CC/C=C(/N)OC[SiH3]
Reaction energy: 14.4 kcal/mol

Reactant: CCCC(=N)OC[SiH3]
Product: CCC=C=N.OC[SiH3]
Reaction energy: 39.9 kcal/mol

Reactant: CCCC(=N)OC[SiH3]
Product: CCC.N#COC[SiH3]
Reaction energy: 28.4 kcal/mol